Easiest computed reactions found for C=C/C=C/CC(C)=O, by partner (electronic energies, gas phase; relative to separate molecules; ±0.6 kcal/mol)

- hydrogen bromide → C/C=C\C(Br)CC(C)=O (barrier 21 kcal/mol, reaction energy -19 kcal/mol)
- ozone → CC(=O)C/C=C/C1COOO1 (barrier 4 kcal/mol, reaction energy -53 kcal/mol)
- vinyl alcohol → CC(=O)C/C=C/C(C)CC=O (barrier 30 kcal/mol, reaction energy -29 kcal/mol)
- nitrone → C=C[C@H]1CN(C)O[C@@H]1CC(C)=O (barrier 14 kcal/mol, reaction energy -29 kcal/mol)
- acetic acid → CC(=O)C[C@H]1C=CCO[C@@]1(C)O (barrier 41 kcal/mol, reaction energy -7 kcal/mol)
- phosphaethene → CC(=O)CC1C=CCPC1 (barrier 9 kcal/mol, reaction energy -46 kcal/mol)
- isoprene → C=C[C@H]1CC(C)=CC[C@@H]1CC(C)=O (barrier 24 kcal/mol, reaction energy -40 kcal/mol)
- silane → CC(=O)CC/C=C\C[SiH3] (barrier 34 kcal/mol, reaction energy -29 kcal/mol)
- ammonia → C=CCC(N)CC(C)=O (barrier 53 kcal/mol, reaction energy -13 kcal/mol)